Calculated reactions (electronic energies, gas phase; from a machine-learned potential)

reaction, barrier (kcal/mol)
C[C@@]12C[C@@H]1C[C@@H](F)O2>>C[C@@]12C[C@@H]1C=CO2.F,54 ± 1
C[C@@]12C[C@@H]1C[C@@H](F)O2>>CC1=C(C)OC(F)C1,66 ± 1
C[C@@]12C[C@@H]1C[C@@H](F)O2>>C=C1C[C@@H](F)O[C@@H]1C,67 ± 1
C[C@@]12C[C@@H]1C[C@@H](F)O2>>CC1(C)C=CC(F)O1,74 ± 1
C[C@@]12C[C@@H]1C[C@@H](F)O2>>C=C1C[C@@H]1C[C@H](O)F,76 ± 1
C[C@@]12C[C@@H]1C[C@@H](F)O2>>C=C1O[C@H](F)C[C@H]1C,79 ± 1
C[C@@]12C[C@@H]1C[C@@H](F)O2>>C[C@@]12C[C@@H]1[C@@H](F)CO2,86 ± 1
C[C@@]12C[C@@H]1C[C@@H](F)O2>>C[C@@]1(F)C[C@@H]1CC=O,88 ± 1
C[C@@]12C[C@@H]1C[C@@H](F)O2>>C[C@H]1C[C@@H]1CC(=O)F,93 ± 2
C[C@@]12C[C@@H]1C[C@@H](F)O2>>C[C@@]1(O)C[C@@H]1/C=C\F,94 ± 1